Calculated relative energies of isomers, kcal/mol (gas phase, no zero-point energy; best shapes found; machine-learned potential, ±0.6 kcal/mol)

| isomer | energy |
|---|---|
| CN1C(=O)CCC1CN | 0 |
| CNCC1CCC(=O)N1 | 3 |
| CCC(CNC)N=C=O | 14 |
| CCC(=O)/N=C\CNC | 27 |
| CNCC1CC=C(O)N1 | 30 |
| CNCC(N)CC=C=O | 39 |
| CNC[C@@H](N)[C@@H]1CC1=O | 57 |